Isomers by computed energy, kJ/mol (electronic energies, gas phase; best shapes found; machine-learned potential, ±2 kJ/mol)

C=C1CCC2CCN1C2 < C=CC(=C)N1CCCC1 < C1=C(N2CCCC2)CC1 < C=[C-]C(=C)[NH+]1CCCC1 < C=CC(=C)[NH+]1C[CH-]CC1
0, 51, 76, 326, 371

NCCC(=S)CF < NCC/C(S)=C\F < NC/C=C(/S)CF < [NH3+]C/C=C(/[S-])CF
0, 6, 15, 120

CC1(C)CNC(Cl)/C1=N\Br < CC1(C)CNC=C(Br)N1Cl < CC1(C)CNC=C1N(Cl)Br
0, 71, 173

FC1C=CCS1 < C=CCC(F)=S < C=C/C=C(\F)S < F[C@]12C[C@H]1CS2 < FCC1CC1=S
0, 53, 76, 129, 144